Lowest calculated barriers found (gas phase, electronic energies; reactants and products apart; closed-shell steps only; machine-learned potential)

From C[C@@]1(O)[C@H](N)[C@H](PS)[C@H]1S

| product | barrier (kcal/mol) | reaction energy (kcal/mol) |
|---|---|---|
| C[C@@H](O)[C@H](N)[C@@H](C=S)PS | 66.0 ± 0.7 | -0.1 ± 0.7 |
| C[C@](O)(C=S)[C@H](N)CPS | 70.1 ± 0.7 | -1.5 ± 0.7 |
| CC(=O)[C@H](N)[C@@H](CS)PS | 74.7 ± 0.7 | -11.3 ± 0.7 |

From Fc1ccc([C@@H]2N[C@H]2CCl)cc1

| product | barrier (kcal/mol) | reaction energy (kcal/mol) |
|---|---|---|
| Fc1ccc([C-]2[NH2+]C2CCl)cc1 | 63.0 ± 0.8 | 46.9 ± 0.8 |
| Fc1ccc(/C=N/CCCl)cc1 | 69.8 ± 0.8 | -13.0 ± 0.8 |
| N=C(/C=C1/C=CC(F)=CC1)CCl | 81.0 ± 2.2 | 10.6 ± 0.8 |

From COC[C@@H]1N[C@H]1c1ccc(Cl)cc1

| product | barrier (kcal/mol) | reaction energy (kcal/mol) |
|---|---|---|
| COCC(=N)Cc1ccc(Cl)cc1 | 60.9 ± 2.2 | -16.5 ± 0.9 |

From CC(=C=C=N)N(C)CO

| product | barrier (kcal/mol) | reaction energy (kcal/mol) |
|---|---|---|
| C/N=C(\C)C=C=N.C=O | 18.5 ± 0.6 | 9.5 ± 0.6 |
| C=O.CNC(C)=C=C=N | 49.9 ± 0.6 | 18.3 ± 0.6 |
| CC1=C(C=N)OCN1C | 69.5 ± 0.6 | -22.7 ± 0.6 |

From C#CC1=CC1F.NC1=N[SiH2]1

| product | barrier (kcal/mol) | reaction energy (kcal/mol) |
|---|---|---|
| NC1=N[Si@@H]1C=C=C1C[C@@H]1F | 34.0 ± 0.7 | -44.4 ± 0.7 |
| NC1=N[Si@@H]1C=C=C1C[C@H]1F | 34.6 ± 0.7 | -44.5 ± 0.7 |
| C=C=C1[C@@H](F)[C@@H]1[Si@@H]1N=C1N | 34.9 ± 0.7 | -41.1 ± 0.7 |
| C#C[C@@]1(C(N)=[N+]=[SiH-])C[C@@H]1F | 37.4 ± 0.7 | -48.9 ± 0.7 |

From [SiH3][C@@H]1N[C@H]1c1ccc(Cl)cc1

| product | barrier (kcal/mol) | reaction energy (kcal/mol) |
|---|---|---|
| [SiH3]C/N=C/c1ccc(Cl)cc1 | 65.1 ± 0.8 | -12.8 ± 0.8 |
| [SiH3]C1[NH2+][C-]1c1ccc(Cl)cc1 | 66.7 ± 0.8 | 48.7 ± 0.8 |
| [SiH3]/C=N/Cc1ccc(Cl)cc1 | 72.6 ± 0.8 | -5.1 ± 0.8 |